Calculated reaction path (electronic energies, gas phase; ±0.03 eV)

C=C(NN1CP1)SC → C1N=P1.CSC(C)=N

Reactant (Å):
C 0.3 2.3 0.7
C 0.2 1.0 0.5
N 1.2 0.2 -0.2
N 0.9 -0.3 -1.5
C -0.1 -1.2 -1.8
P -0.3 0.4 -2.6
S -1.2 0.2 1.1
C -0.5 -1.3 1.9
H 1.1 2.8 0.2
H -0.4 2.9 1.3
H 2.0 0.7 -0.2
H 0.2 -2.1 -2.3
H -0.8 -1.4 -1.0
H -1.3 0.8 -1.7
H 0.1 -1.8 1.2
H 0.1 -1.0 2.7
H -1.3 -1.9 2.3

Transition state (Å), 1.08 eV above it:
C -0.4 2.0 0.1
C 0.1 0.8 0.6
N 1.3 0.3 0.3
N 1.1 -0.3 -1.4
C -0.3 -0.9 -1.6
P 0.2 0.7 -2.5
S -1.0 -0.1 1.7
C -0.1 -1.6 1.9
H 0.4 2.7 -0.2
H -1.3 2.4 0.4
H 1.9 1.0 -0.0
H -0.3 -1.8 -2.2
H -1.0 -0.7 -0.8
H -0.5 1.5 -1.3
H 0.1 -2.1 1.0
H 0.9 -1.4 2.4
H -0.7 -2.2 2.6

Product (Å), at -0.83 eV:
C -0.2 2.1 0.2
C -0.2 0.7 0.8
N 0.7 -0.2 0.7
N 1.5 0.3 -2.3
C 1.2 -1.2 -2.5
P 0.2 0.2 -3.2
S -1.7 0.4 1.7
C -1.3 -1.3 2.3
H 0.7 2.2 -0.4
H -0.1 2.8 1.0
H 1.5 0.2 0.1
H 1.9 -1.7 -3.0
H 0.8 -1.6 -1.6
H -1.1 2.3 -0.4
H -1.2 -2.0 1.5
H -0.4 -1.3 2.8
H -2.1 -1.6 2.9

Bond lengths, start to saddle to product (Å; atoms in order): N3–N4 1.43, 1.80, 3.13; P6–H14 1.42, 1.62, 3.80; C1–H14 3.23, 1.48, 1.09


C[C@@H]1OC=C(Br)[C@H]1C=O → CC/C(C=O)=C(/Br)C=O

Reactant (Å):
C 1.3 1.6 0.2
C 0.2 0.8 -0.5
O -1.1 1.3 -0.1
C -1.7 0.4 0.7
C -1.1 -0.7 0.8
Br -1.7 -2.2 1.8
C 0.2 -0.7 -0.0
C 0.1 -1.7 -1.2
O 0.3 -1.4 -2.3
H 1.2 2.6 -0.1
H 1.2 1.5 1.3
H 2.3 1.2 -0.1
H 0.3 0.8 -1.6
H -2.7 0.8 1.1
H 1.0 -1.0 0.6
H -0.1 -2.7 -0.9

Transition state (Å), 2.72 eV above it:
C 1.2 1.6 0.2
C 0.9 0.4 -0.7
O -1.5 1.7 0.1
C -1.7 0.7 0.9
C -0.9 -0.5 0.8
Br -1.4 -2.0 1.8
C 0.1 -0.7 -0.2
C -0.1 -1.8 -1.3
O 0.6 -1.9 -2.2
H 0.5 2.3 0.0
H 1.1 1.3 1.2
H 2.2 2.0 -0.0
H 1.4 0.3 -1.7
H -2.5 0.7 1.6
H 1.1 -0.9 0.2
H -1.0 -2.5 -1.1

Product (Å), at 0.02 eV:
C 1.6 1.1 0.2
C 0.7 0.4 -0.8
O -1.6 2.0 0.1
C -2.2 0.9 0.3
C -1.4 -0.4 0.3
Br -2.5 -1.8 1.1
C -0.2 -0.6 -0.2
C 0.5 -2.0 -0.1
O 1.6 -2.2 -0.5
H 1.0 1.7 0.9
H 2.2 0.4 0.7
H 2.2 1.9 -0.3
H 0.0 1.2 -1.3
H -3.2 0.8 0.4
H 1.3 -0.1 -1.6
H -0.1 -2.7 0.4

Bond lengths, start to saddle to product (Å; atoms in order): C2–O3 1.46, 2.86, 2.91; C7–H15 1.10, 1.17, 2.10; C2–H15 2.20, 1.60, 1.09